Isomers, calculated energies in kcal/mol (gas phase, electronic energies; best shapes found)

| isomer | energy |
|---|---|
| SN=C1CN(C2=NN=NC2)C1 | 0.0 |
| SN=C1C[NH+]([c-]2cnnn2)C1 | 17.0 ± 0.8 |
| C=C(CNc1c[n-]nn1)N=[SH+] | 21.0 ± 2.2 |